Loss of carbon dioxide: 4 computed examples (electronic energies, gas phase; products apart; closed-shell steps only; ±0.5 kcal/mol)

barrier, reaction energy in kcal/mol
CC1=NC1C(=O)O>>CC1=CN1.O=C=O  47  33
C=C(CC(C)C)OC=O>>C=CCC(C)C.O=C=O  79  -18
C=COC(=O)O>>C=CO.O=C=O  44  -4
O=C1CC2CN2O1>>C=CN=C.O=C=O  49  -39